Calculated reactions, lowest barriers found (gas phase, no zero-point energy; reactants and products apart; closed-shell steps only)

C=C(S)/C(=C\C)C1(C)C=CC1
→ C/C=C1\C(=S)C[C@H]2CC[C@@]12C: activation energy 33 ± 1 kcal/mol, energy change -29 ± 1 kcal/mol
C/C=C/[C@H](C)[C@@H](O)CC
→ CC[C@@H]1O[C@H](C)C[C@@H]1C: activation energy 72 ± 1 kcal/mol, energy change -12 ± 1 kcal/mol
→ C/C=C/CC.CCC=O: activation energy 88 ± 1 kcal/mol, energy change +13 ± 1 kcal/mol
→ C/C=C/C(C)C=O.CC: activation energy 90 ± 1 kcal/mol, energy change +13 ± 1 kcal/mol
CP(C)CS.O=COCBr
→ CP(C)CSC(O)OCBr: activation energy 41 ± 1 kcal/mol, energy change -2 ± 1 kcal/mol
→ CP(C)CSC=O.OCBr: activation energy 47 ± 1 kcal/mol, energy change +2 ± 1 kcal/mol
→ CP(C)C(S)C=O.OCBr: activation energy 71 ± 1 kcal/mol, energy change +8 ± 1 kcal/mol
→ CP(C)[C@H](S)[C@@H](O)OCBr: activation energy 79 ± 1 kcal/mol, energy change -5 ± 1 kcal/mol
→ C=O.CP(C)CSOCBr: activation energy 95 ± 1 kcal/mol, energy change +32 ± 1 kcal/mol
C/C=C(C)\C=C(/C=S)CC
→ CCC(=C=S)/C=C(/C)CC: activation energy 31 ± 1 kcal/mol, energy change +5 ± 1 kcal/mol
→ C=C/C(C)=C\C(C=S)CC: activation energy 42 ± 1 kcal/mol, energy change +6 ± 1 kcal/mol
OC(=S)CC1COCS1
→ O=C(S)CC1COCS1: activation energy 30 ± 1 kcal/mol, energy change -3 ± 1 kcal/mol
→ S=C1CC(S)COCO1: activation energy 58 ± 1 kcal/mol, energy change +10 ± 1 kcal/mol
→ CC1COCS1.O=C=S: activation energy 80 ± 1 kcal/mol, energy change -9 ± 1 kcal/mol
→ C=C(CC(O)=S)SCO: activation energy 80 ± 1 kcal/mol, energy change +10 ± 1 kcal/mol
→ O.S=C=CC1COCS1: activation energy 83 ± 1 kcal/mol, energy change +31 ± 1 kcal/mol
→ O[C@]1(S)C[C@H]2SCO[C@@H]21: activation energy 98 ± 1 kcal/mol, energy change +41 ± 1 kcal/mol
C=N/[NH+]=[Si-]/N
→ C=N/N=[Si-]/[NH3+]: activation energy 46 ± 1 kcal/mol, energy change +31 ± 1 kcal/mol
→ C=N[NH2+][Si-]=N: activation energy 47 ± 1 kcal/mol, energy change +37 ± 1 kcal/mol
→ C#N.N[Si-]=[NH2+]: activation energy 71 ± 1 kcal/mol, energy change -18 ± 1 kcal/mol
→ C[N-][N+]#[Si]N: activation energy 73 ± 1 kcal/mol, energy change +15 ± 1 kcal/mol
→ [CH]N/[NH+]=[Si-]/N: activation energy 82 ± 1 kcal/mol, energy change +40 ± 1 kcal/mol
CC(NN)C(=O)[SiH2]OCBr
→ CC(NN)[SiH2]OCBr.[C-]#[O+]: activation energy 48 ± 1 kcal/mol, energy change +3 ± 1 kcal/mol
→ C/C=C(\O)[SiH2]OCBr.N=N: activation energy 48 ± 1 kcal/mol, energy change +21 ± 1 kcal/mol
→ C/C(NN)=C(/O)[SiH2]OCBr: activation energy 54 ± 1 kcal/mol, energy change +1 ± 1 kcal/mol
→ CC(=N)C(=O)[SiH2]OCBr.N: activation energy 58 ± 1 kcal/mol, energy change -13 ± 1 kcal/mol
→ C/C(NN)=C(\O)[SiH2]OCBr: activation energy 74 ± 1 kcal/mol, energy change +5 ± 1 kcal/mol
→ CCNN.O=C=[SiH]OCBr: activation energy 82 ± 1 kcal/mol, energy change +37 ± 1 kcal/mol
NC(=O)C(C#CBr)CO
→ C=O.N/C(O)=C\C#CBr: activation energy 39 ± 1 kcal/mol, energy change +38 ± 1 kcal/mol
→ C=O.NC(=O)C=C=CBr: activation energy 46 ± 1 kcal/mol, energy change +16 ± 1 kcal/mol
→ N=C(O)C(C#CBr)CO: activation energy 49 ± 1 kcal/mol, energy change +15 ± 1 kcal/mol
→ N[C@]1(O)OC[C@@H]1C#CBr: activation energy 52 ± 1 kcal/mol, energy change +27 ± 1 kcal/mol
→ N=C=O.OCC=C=CBr: activation energy 60 ± 1 kcal/mol, energy change +14 ± 1 kcal/mol
→ N/C(O)=C(/C#CBr)CO: activation energy 61 ± 1 kcal/mol, energy change +15 ± 1 kcal/mol
→ N=C(O)C1C=C(Br)OC1: activation energy 77 ± 1 kcal/mol, energy change -15 ± 1 kcal/mol
→ N=C=O.OCCC#CBr: activation energy 89 ± 1 kcal/mol, energy change +18 ± 1 kcal/mol
CCPSCC
→ C=C.CCPS: activation energy 74 ± 1 kcal/mol, energy change +26 ± 1 kcal/mol
→ CCSCPC: activation energy 88 ± 1 kcal/mol, energy change +12 ± 1 kcal/mol
→ C.C=PSCC: activation energy 91 ± 2 kcal/mol, energy change +19 ± 1 kcal/mol
CC(OCN)C1(N)CC1
→ C=N.CC(O)C1(N)CC1: activation energy 58 ± 1 kcal/mol, energy change +19 ± 1 kcal/mol
→ C=C[C@H](N)[C@H](C)OCN: activation energy 67 ± 1 kcal/mol, energy change -1 ± 1 kcal/mol
→ CC(=O)C1(N)CC1.CN: activation energy 68 ± 1 kcal/mol, energy change +5 ± 1 kcal/mol
→ CC/C(N)=C(/C)OCN: activation energy 74 ± 2 kcal/mol, energy change -8 ± 1 kcal/mol
→ C/C=C(/N)CCOCN: activation energy 83 ± 1 kcal/mol, energy change -5 ± 1 kcal/mol
→ CCC1(N)CC1.NC=O: activation energy 86 ± 1 kcal/mol, energy change -8 ± 1 kcal/mol
→ C[CH-][OH+]CN.N=C1CC1: activation energy 111 ± 1 kcal/mol, energy change +121 ± 1 kcal/mol
[BH3-]C[N+]#N
→ BC.N#N: activation energy 4 ± 1 kcal/mol, energy change -58 ± 1 kcal/mol
→ BCN=N: activation energy 27 ± 1 kcal/mol, energy change -2 ± 1 kcal/mol
→ BC=[N+]=[N-].[H][H]: activation energy 31 ± 1 kcal/mol, energy change +4 ± 1 kcal/mol
→ BC[NH+]=[N-]: activation energy 42 ± 1 kcal/mol, energy change +22 ± 1 kcal/mol
BP(C)[C@]1(O)CN(C)C[C@H]1Br
→ CN1CC(C(=[OH+])P(C)[BH2-]Br)C1: activation energy 43 ± 1 kcal/mol, energy change -5 ± 1 kcal/mol
→ BP(C)C(=O)C(Br)CN(C)C: activation energy 86 ± 1 kcal/mol, energy change +2 ± 1 kcal/mol
→ BP(C)C(=O)CN(C)CCBr: activation energy 87 ± 1 kcal/mol, energy change +4 ± 1 kcal/mol